Calculated reaction path (gas phase, electronic energies; ±3 kJ/mol)

C=[N+]([O-])[O-].N/C=C\CCl → C=CC=N.C=[N+]([O-])O.[Cl-] (loss of chloride)

17
reactant, positions in Å
C -1.09 -0.87 -1.64
C -1.28 0.41 -2.02
C -1.09 1.57 -1.13
Cl -2.71 2.36 -0.70
N -0.76 -1.33 -0.40
H -1.26 -1.64 -2.38
H -1.60 0.59 -3.04
H -0.55 2.39 -1.60
H -0.63 1.32 -0.19
H -0.28 -0.70 0.26
H -0.35 -2.24 -0.36
C 2.52 -0.05 2.66
N 1.58 -0.49 1.84
O 1.47 -1.73 1.57
O 0.76 0.35 1.29
H 3.17 -0.78 3.10
H 2.56 1.01 2.84

17
transition state, 47 kJ/mol above the reactant
C -0.97 -0.78 -1.58
C -1.08 0.56 -2.05
C -0.98 1.65 -1.25
Cl -3.45 2.58 -0.49
N -0.49 -1.14 -0.43
H -1.30 -1.57 -2.25
H -1.37 0.68 -3.09
H -1.06 2.64 -1.65
H -0.76 1.56 -0.20
H 0.11 -0.48 0.39
H -0.45 -2.12 -0.23
C 2.55 -0.36 2.61
N 1.63 -0.78 1.78
O 1.46 -1.99 1.45
O 0.83 0.13 1.24
H 3.19 -1.10 3.04
H 2.59 0.70 2.80

17
product, 12 kJ/mol relative to the reactant
C -0.89 -0.64 -1.61
C -1.36 0.73 -1.80
C -1.29 1.68 -0.86
Cl -2.96 2.81 -3.91
N -0.22 -1.04 -0.59
H -1.15 -1.35 -2.40
H -1.83 0.99 -2.75
H -1.68 2.66 -1.09
H -0.86 1.49 0.12
H 0.43 -0.41 0.73
H -0.00 -2.03 -0.63
C 2.53 -0.61 2.97
N 1.66 -1.00 2.07
O 1.47 -2.16 1.67
O 0.89 0.00 1.55
H 3.13 -1.38 3.42
H 2.58 0.44 3.19

Changing bonds at start, saddle and product (Å; atoms numbered as listed): C3–Cl4 1.85, 2.74, 3.67; N5–H10 1.03, 1.21, 1.60; H10–O15 1.80, 1.27, 1.03